COC(=O)OCC=O with 5 partners: lowest calculated barriers found (gas phase, electronic energies; relative to the pair in contact; products in contact; closed-shell steps only; from a machine-learned potential)

cyanomethanide: COC([O-])(CC#N)OCC=O, barrier 4.9 ± 0.8 kcal/mol, ΔE -19.6 ± 0.8 kcal/mol
hydroxide: COC(=O)OC[C-]=O.O, barrier 5.2 ± 0.4 kcal/mol, ΔE +1.6 ± 0.4 kcal/mol
nitronium: COC(=O)/[O+]=C\C=O.O=[NH+][O-], barrier 35.5 ± 0.8 kcal/mol, ΔE +15.4 ± 0.8 kcal/mol
acetylium: C/[O+]=C(/C)OC(=O)OCC=O, barrier 45.1 ± 0.4 kcal/mol, ΔE -9.4 ± 0.4 kcal/mol
bromide: COC(=O)[O-].O=CCBr, barrier 56.5 ± 0.6 kcal/mol, ΔE +8.6 ± 0.7 kcal/mol